Computed barriers and reaction energies (electronic energies, gas phase; relative to the pair in contact; products in contact; ±0.4 kcal/mol)

reactant: [Br-:5].[CH:1](=[N:2]\[CH3:3])/[F:4]
product: [C-:1]#[N:2].[CH3:3][Br:5].[FH:4]
bonds: broken C1–F4, C1–H6, N2–C3; formed C3–Br5, F4–H6
barrier: 52.2 kcal/mol
reaction energy: 11.0 kcal/mol